Calculated reactions and barriers (gas phase, no zero-point energy; ±0.7 kcal/mol)

reactant: CSC1=CC(N)=C(C)[S:1][O:2]1
product: CSC(/C=C(/N)C(C)=[S:1])=[O:2]
bonds: broken S1–O2
barrier: 4.1 kcal/mol
reaction energy: -21.3 kcal/mol

reactant: CSC1=CC(N)=[C:1]([CH3:2])[S:3]O1
product: CS/C(=C/C(N)=[C:1]=[CH2:2])O[SH:3]
bonds: broken C1–S3, C2–H4; formed S3–H4
barrier: 92.3 kcal/mol
reaction energy: +41.0 kcal/mol